Calculated reactions, lowest barriers found (electronic energies, gas phase; reactants and products apart; closed-shell steps only; from a machine-learned potential)

Start: C=C=C(CC)C(S)S
1. C=C[C@@]1(CC)S[C@H]1S; barrier 153 ± 2 kJ/mol; reaction energy -68 ± 2 kJ/mol
2. CC#CCC.S=CS; barrier 165 ± 2 kJ/mol; reaction energy 56 ± 2 kJ/mol
3. C=C=C(C=S)CC.S; barrier 193 ± 2 kJ/mol; reaction energy 49 ± 2 kJ/mol  (loss of hydrogen sulfide)
4. C=C.CC#CC(S)S; barrier 244 ± 2 kJ/mol; reaction energy 114 ± 2 kJ/mol  (loss of ethylene)

---

Start: C=P(C)(C)C.FC(F)/C=C/CCl
1. CP(C)(C)(F)CC(/C=C\F)CCl; barrier 60 ± 4 kJ/mol; reaction energy -171 ± 4 kJ/mol

---

Start: C#C/C=C\CCl.OO
1. OOC=C=CCCCl; barrier 243 ± 2 kJ/mol; reaction energy -66 ± 2 kJ/mol  (addition)

---

Start: C/C=C/N=O.Sc1cs[nH][nH][nH]1
1. C[C@@H](/C=[NH+]/[O-])[C@@H]1SNNNC1=S; barrier 73 ± 4 kJ/mol; reaction energy -161 ± 4 kJ/mol  (addition)
2. CC[C@@H](N=O)[C@@H]1SNNNC1=S; barrier 111 ± 4 kJ/mol; reaction energy -136 ± 4 kJ/mol  (addition)
3. CC[C@@H](N=O)[C@@H]1SNNN=C1S; barrier 157 ± 9 kJ/mol; reaction energy -120 ± 4 kJ/mol  (addition)
4. C=C[C@@H](N=O)[C@@H]1SNNN[C@H]1S; barrier 186 ± 4 kJ/mol; reaction energy -43 ± 4 kJ/mol  (addition)

---

Start: C/C=C(/O)C[SiH2]C
1. CCC(=O)C[SiH2]C; barrier 235 ± 2 kJ/mol; reaction energy -50 ± 2 kJ/mol  ([1,3] hydrogen shift)
2. CC=C=O.C[SiH2]C; barrier 364 ± 2 kJ/mol; reaction energy 71 ± 2 kJ/mol

---

Start: CS(=O)(=O)/C=C/CCl.F
1. CS(=O)(O)=CC(F)CCl; barrier 139 ± 3 kJ/mol; reaction energy 114 ± 3 kJ/mol  (addition)
2. CS(=O)(=O)CC(F)CCl; barrier 194 ± 3 kJ/mol; reaction energy -60 ± 3 kJ/mol  (addition)
3. CS(=O)(=O)C(F)CCCl; barrier 226 ± 3 kJ/mol; reaction energy -48 ± 3 kJ/mol  (addition)

---

Start: S=C1CCSN1
1. SC1=NSCC1; barrier 147 ± 2 kJ/mol; reaction energy 9 ± 2 kJ/mol  ([1,3] hydrogen shift)
2. SC1=CCSN1; barrier 259 ± 2 kJ/mol; reaction energy 63 ± 2 kJ/mol  ([1,3] hydrogen shift)
3. [S-]C1=CC[SH+]N1; barrier 261 ± 2 kJ/mol; reaction energy 230 ± 2 kJ/mol  (hydrogen shift)
4. C=S.N=C1CS1; barrier 297 ± 2 kJ/mol; reaction energy 205 ± 2 kJ/mol

---

Start: C=CN(C)C.OB(O)/C=C\CCl
1. CN(C)CCOB(O)/C=C\CCl; barrier 285 ± 4 kJ/mol; reaction energy -30 ± 4 kJ/mol  (addition)

---

Start: C#[N+][O-].ClC/C=C/c1cccs1
1. ClC[C@@H]1C=NO[C@H]1c1cccs1; barrier 54 ± 4 kJ/mol; reaction energy -173 ± 4 kJ/mol  ([3+2] cycloaddition)
2. ClC[C@@H]1ON=C[C@H]1c1cccs1; barrier 60 ± 4 kJ/mol; reaction energy -181 ± 4 kJ/mol  ([3+2] cycloaddition)
3. [O-]/N=C\[s+]1cccc1/C=C/CCl; barrier 113 ± 4 kJ/mol; reaction energy 108 ± 4 kJ/mol  (addition)

---

Start: C[C@@H]1OCC[C@H]1CF
1. C=CC(CF)CCO; barrier 281 ± 2 kJ/mol; reaction energy 53 ± 2 kJ/mol
2. C/C=C(\CF)CCO; barrier 348 ± 2 kJ/mol; reaction energy 44 ± 2 kJ/mol
3. CCC(CF)CC=O; barrier 372 ± 9 kJ/mol; reaction energy -3 ± 2 kJ/mol
4. C[C@@H]1O[C@H]2C[C@@H]1C2.F; barrier 400 ± 2 kJ/mol; reaction energy 99 ± 2 kJ/mol  (loss of hydrogen fluoride)

---

Start: C[C@@]12BCC[C@@H]1C2
1. CC1=CCCBC1; barrier 130 ± 2 kJ/mol; reaction energy -38 ± 2 kJ/mol
2. B[C@@]1(C)C[C@H]1C=C; barrier 195 ± 2 kJ/mol; reaction energy 106 ± 2 kJ/mol
3. C=C1BCCC1C; barrier 297 ± 9 kJ/mol; reaction energy -19 ± 2 kJ/mol
4. CC1=BCCC1C; barrier 426 ± 9 kJ/mol; reaction energy 120 ± 2 kJ/mol

---

Start: C#C/C=C/CCl.C#N
1. ClCC1C=C=CC=N1; barrier 130 ± 2 kJ/mol; reaction energy 8 ± 2 kJ/mol  ([4+2] cycloaddition)
2. N=CC=C=C=CCCl; barrier 148 ± 2 kJ/mol; reaction energy -21 ± 2 kJ/mol  (addition)
3. ClCC1C=C=CN=C1; barrier 153 ± 2 kJ/mol; reaction energy 26 ± 2 kJ/mol  ([4+2] cycloaddition)
4. C#CC(C=N)/C=C\Cl; barrier 155 ± 2 kJ/mol; reaction energy -18 ± 2 kJ/mol  (addition)
5. N#CC=C=CCCCl; barrier 184 ± 2 kJ/mol; reaction energy -121 ± 2 kJ/mol  (addition)
6. C=C=CC(C#N)CCl; barrier 197 ± 2 kJ/mol; reaction energy -110 ± 2 kJ/mol  (addition)